Lowest calculated barriers found (gas phase, no zero-point energy; relative to separate molecules; products apart, ions in contact; closed-shell steps only)

reaction, barrier, reaction energy (eV)
COCCC[N+](C)(C)[O-]>>C=CCOC.CN(C)O  1.29 ± 0.03  0.37 ± 0.03
COCCC[N+](C)(C)[O-]>>C=[N+](C)CCCOC.[OH-]  1.89 ± 0.03  0.86 ± 0.03
COCCC[N+](C)(C)[O-]>>COCCC(O)N(C)C  1.96 ± 0.03  -1.97 ± 0.03
COCCC[N+](C)(C)[O-]>>COCC[CH-][N+](C)(C)O  2.05 ± 0.03  1.75 ± 0.03
COCCC[N+](C)(C)[O-]>>COCCCON(C)C  2.67 ± 0.03  -0.41 ± 0.03
COCCC[N+](C)(C)[O-]>>C=CC=[N+](C)C.CO.[OH-]  2.91 ± 0.03  1.15 ± 0.03
COCCC[N+](C)(C)[O-]>>C=C.COCON(C)C  3.34 ± 0.09  0.44 ± 0.03
COCCC[N+](C)(C)[O-]>>CN(C)C.COCC=O  3.86 ± 0.03  -1.08 ± 0.03
C[C@@H](O)C(C)(CS)[C@@H](C)O>>C=C[C@@](C)(CS)[C@@H](C)O.O  3.16 ± 0.03  0.66 ± 0.03
C[C@@H](O)C(C)(CS)[C@@H](C)O>>C=S.CC([C@@H](C)O)[C@@H](C)O  3.51 ± 0.03  1.15 ± 0.03
C[C@@H](O)C(C)(CS)[C@@H](C)O>>C=C([C@@H](C)O)[C@@H](C)O.CS  3.85 ± 0.09  1.00 ± 0.03
C[C@@H](O)C(C)(CS)[C@@H](C)O>>CC=O.C[C@@H](O)[C@@H](C)CS  3.86 ± 0.03  0.57 ± 0.03
C[C@@H](O)C(C)(CS)[C@@H](C)O>>C.C[C@@H](O)[C@](C)(C=O)CS  3.89 ± 0.03  0.44 ± 0.03
C[C@@H](O)C(C)(CS)[C@@H](C)O>>CC=O.C[C@H](CS)[C@@H](C)O  4.03 ± 0.03  0.59 ± 0.03
C[C@@H]1P2C[C@]12O.O=C1CPCN1>>C[C@@H]1P2C[C@]12O.OC1=NCPC1  0.34 ± 0.04  0.43 ± 0.04
O=NC1=CN1.OCC1NC1=S>>O=NC1=[NH+]C1.OCC1N=C1[S-]  1.04 ± 0.09  -0.64 ± 0.09
CC[C@@H](C)[C@H]1CO[C@H](O)O1>>CC[C@@H](C)[C@@H](CO)OC=O  1.73 ± 0.02  -0.22 ± 0.02
CC[C@@H](C)[C@H]1CO[C@H](O)O1>>CC[C@@H](C)[C@H](O)COC=O  1.87 ± 0.02  -0.22 ± 0.02
C/C=N/C(C)=C(/C)COC>>C=C(C)/C(C)=N\C(C)OC  1.91 ± 0.03  -0.12 ± 0.03
C/C=C1\CC1(N)N>>C/C=C1\CC1=N.N  2.59 ± 0.02  0.91 ± 0.02
C/C=C1\CC1(N)N>>CC(N)C1=C(N)C1  3.48 ± 0.02  0.44 ± 0.02
FC1(F)COCS1>>F.FC1=COCS1  2.85 ± 0.02  1.05 ± 0.02
FC1(F)COCS1>>F.FC1=[S+][CH-]OC1  3.02 ± 0.02  3.11 ± 0.09
FC1(F)COCS1>>C=O.FC1(F)CS1  3.31 ± 0.02  1.33 ± 0.02
FC1(F)COCS1>>C=O.FCC(F)=S  3.44 ± 0.02  1.30 ± 0.02
FC1(F)COCS1>>FC(F)=COCS  3.50 ± 0.02  1.15 ± 0.02
FC1(F)COCS1>>[CH2-][S+]1OCC1(F)F  3.57 ± 0.09  2.17 ± 0.02
FC1(F)COCS1>>C=S.O=CC(F)F  3.95 ± 0.03  1.29 ± 0.02